Easiest reactions found, calculated (gas phase, no zero-point energy; products apart; closed-shell steps only; machine-learned potential)

From C=C(CO)CC(C)(C)C
1. C=C(C)C.C=C(C)CO; barrier 60.2 ± 0.4 kcal/mol; reaction energy +21.1 ± 0.4 kcal/mol
2. CC1(C)CCC(CO)C1; barrier 107.1 ± 0.4 kcal/mol; reaction energy -15.0 ± 0.4 kcal/mol
From C=C(N)[C@@H]1[C@@H](O)N1CCl
1. C=NC(C=O)C(=C)N.Cl; barrier 29.6 ± 0.7 kcal/mol; reaction energy -2.9 ± 0.6 kcal/mol
2. C=C(N)[CH-]/[N+](=C/O)CCl; barrier 34.2 ± 0.7 kcal/mol; reaction energy +24.8 ± 0.7 kcal/mol
3. C/C(N)=C/C(O)/N=C/Cl; barrier 43.6 ± 0.7 kcal/mol; reaction energy -20.4 ± 0.6 kcal/mol
4. C=C(N)C(C=O)NCCl; barrier 43.7 ± 0.6 kcal/mol; reaction energy -20.0 ± 0.6 kcal/mol
5. C/C(N)=C\C(O)=N\CCl; barrier 54.4 ± 2.1 kcal/mol; reaction energy -32.7 ± 0.6 kcal/mol
6. CC(=N)[C@@H]1[C@@H](O)N1CCl; barrier 66.5 ± 0.6 kcal/mol; reaction energy -3.0 ± 0.6 kcal/mol
From CNN1CNNSC1
1. CNN1CNS(=N)C1; barrier 55.0 ± 2.1 kcal/mol; reaction energy +6.7 ± 0.6 kcal/mol
2. C[NH2+]N1[CH-]SNNC1; barrier 63.2 ± 0.6 kcal/mol; reaction energy +59.0 ± 0.6 kcal/mol
3. C=NNSCNNC; barrier 64.9 ± 0.6 kcal/mol; reaction energy +11.9 ± 0.6 kcal/mol